Calculated reaction energies (gas phase, electronic energies; reactants and products apart; closed-shell steps only)

C=C[C@H](CO)[C@@H](C)N

| product | reaction energy (kJ/mol) |
|---|---|
| C/C=C/C(C)N.C=O | 74 ± 2 |
| C/C=C\CO.CC=N | 80 ± 2 |
| C[C@@H](N)[C@@H]1CCOC1 | -38 ± 2 |
| C.C=CC(C=N)CO | 69 ± 2 |
| C=CCC(C)N.C=O | 84 ± 2 |
| C=CCCO.CC=N | 77 ± 2 |

---

C=C1[C@H](C)[C@@H]1O.N=C1NC1S

| product | reaction energy (kJ/mol) |
|---|---|
| C[C@@H]1[C@H](O)[C@@]1(C)NC1=N[C@H]1S | -174 ± 3 |
| C[C@@H]1[C@H](O)[C@H]1C/N=C1/N[C@H]1S | -134 ± 3 |

---

C1=CC2CC=C2O1

| product | reaction energy (kJ/mol) |
|---|---|
| C=Cc1ccco1 | -191 ± 1 |
| C1=C[C@]23C[C@@H]2[C@@H]3O1 | 174 ± 1 |
| C1=C[C@]23O[C@H]2C[C@H]13 | 140 ± 1 |

---

CO[C@H](F)[C@@H](C)PC

| product | reaction energy (kJ/mol) |
|---|---|
| CO/C=C(/C)PC.F | 80 ± 2 |
| CO[C@@H](PC)[C@H](C)F | 40 ± 2 |
| C.COC(F)/C=P\C | 100 ± 2 |
| CCP[C@H](C)[C@H](O)F | -36 ± 2 |
| C.CPC(C)C(=O)F | -48 ± 2 |

---

C=P.CS(=O)(=O)c1ccc[nH]1

| product | reaction energy (kJ/mol) |
|---|---|
| CPC1C=NC(S(C)(=O)=O)=C1 | -51 ± 3 |
| CP=O.CS(=O)c1ccc[nH]1 | -61 ± 3 |
| CS1(=O)=C2NC=CC2PCO1 | 186 ± 3 |
| CS(=O)(=O)c1cccn1CP | -78 ± 3 |
| C=PC1C=CNC1=S(C)(=O)O | 203 ± 3 |

---

C/N=C(\OC)C1=[S+][BH2-]1

| product | reaction energy (kJ/mol) |
|---|---|
| C/N=C(\OC)C1BS1 | -101 ± 2 |
| COC12[BH-](C1=[SH+])N2C | -71 ± 2 |
| C=O.CN=C=C1[BH2-][SH+]1 | 95 ± 2 |

---

CSC/C(=C\O)OC=O

| product | reaction energy (kJ/mol) |
|---|---|
| C=C(C=O)OC=O.CS | 67 ± 3 |
| C=C(CO)OC=O.C=S | 127 ± 3 |
| CSC=C=CO.O=CO | 110 ± 3 |
| CSCC(C=O)OC=O | -20 ± 3 |

---

CCC1(CC)C=C(C)SCC1

| product | reaction energy (kJ/mol) |
|---|---|
| C=C.CCC(=CC(C)=S)CC | 176 ± 3 |
| C=C.CCC1=CC(C)SCC1 | 117 ± 3 |
| C=CC(CC)(CC)CC(C)=S | 96 ± 3 |
| C/C=C(/C=C(/C)SCC)CC | 82 ± 3 |